Lowest calculated barriers found (gas phase, electronic energies; products apart; closed-shell steps only)

{"reactant": "COC(=O)CC(C)(C)OC", "reactions_kj_mol": [{"product": "CO.COC(=O)C=C(C)C", "barrier": 260, "reaction_energy": 62, "error": 2, "type": "loss of methanol"}, {"product": "C=C(C)CC(=O)OC.CO", "barrier": 289, "reaction_energy": 76, "error": 2, "type": "loss of methanol"}, {"product": "C=O.COC(=O)CC(C)C", "barrier": 373, "reaction_energy": 47, "error": 9, "type": "loss of formaldehyde"}, {"product": "C=O.COC(C)(C)C[C]O", "barrier": 442, "reaction_energy": 366, "error": 2, "type": "loss of formaldehyde"}]}